Computed reactions, easiest found (gas phase, no zero-point energy; products apart; closed-shell steps only)

From NCCC(O)CN

| product | reaction energy (kJ/mol) | barrier (kJ/mol) |
|---|---|---|
| NC/C=C/CN.O | 76 ± 2 | 327 ± 2 |
| N/C=C/CCN.O | 55 ± 2 | 328 ± 2 |
| NCCC(=O)CN.[H][H] | 101 ± 2 | 384 ± 2 |
| CN.NCCC=O | 77 ± 2 | 391 ± 2 |
| CCN.NCC=O | 75 ± 2 | 398 ± 2 |
| C=N.CC(O)CN | 95 ± 2 | 451 ± 2 |


From CNC(N)C(=N)N

| product | reaction energy (kJ/mol) | barrier (kJ/mol) |
|---|---|---|
| CN.N=CC(=N)N | 65 ± 2 | 210 ± 2 |
| C/N=C/C(=N)N.N | 35 ± 2 | 238 ± 2 |
| CNC(N)C#N.N | 54 ± 2 | 276 ± 2 |


From CO[C@](N)(Cl)[C@@H](N)CS

| product | reaction energy (kJ/mol) | barrier (kJ/mol) |
|---|---|---|
| COC(=N)C(N)CS.Cl | 30 ± 3 | 59 ± 3 |
| CO.N=C(Cl)C(N)CS | 80 ± 3 | 254 ± 3 |
| COC(N)(Cl)/C=C/S.N | 78 ± 3 | 285 ± 3 |
| CO.N/C(Cl)=C(/N)CS | 78 ± 3 | 320 ± 3 |
| COC([NH3+])(Cl)[C-](N)CS | 295 ± 3 | 328 ± 3 |
| C=S.COC(N)(Cl)CN | 124 ± 3 | 340 ± 3 |


From C=NCC1CC=CO1

| product | reaction energy (kJ/mol) | barrier (kJ/mol) |
|---|---|---|
| C=NC.c1ccoc1 | 33 ± 2 | 191 ± 2 |
| C1=C[C@@H]2CNC[C@H]1O2 | -33 ± 2 | 201 ± 2 |
| C=NC[C@H]1C[C@H]1C=O | 27 ± 2 | 236 ± 2 |
| C=NCC/C=C\C=O | 7 ± 2 | 279 ± 2 |
| C=NC/C=C\CC=O | 19 ± 2 | 287 ± 3 |


From N/C(=C/O)CNS

| product | reaction energy (kJ/mol) | barrier (kJ/mol) |
|---|---|---|
| NC1(CO)CNS1 | -5 ± 2 | 153 ± 2 |
| NC(C=O)CNS | -26 ± 2 | 265 ± 2 |
| N=C(CO)CNS | -15 ± 2 | 275 ± 2 |
| N=C/C(N)=C\O.S | -20 ± 2 | 302 ± 2 |


From CCC1(F)C=C(Cl)C1=O

| product | reaction energy (kJ/mol) | barrier (kJ/mol) |
|---|---|---|
| CC/C(F)=C\C(Cl)=C=O | 25 ± 3 | 127 ± 3 |
| C/C=C1\C=C(Cl)C1=O.F | 52 ± 3 | 259 ± 3 |
| C=C.O=C1C(F)=CC1Cl | 134 ± 3 | 296 ± 3 |
| C=C(Cl)C(=O)/C(F)=C\C | 6 ± 3 | 313 ± 9 |
| C/C=C(\F)CC(Cl)=C=O | 29 ± 3 | 317 ± 3 |